Calculated reaction path (electronic energies, gas phase; machine-learned potential, ±0.02 eV)

Cc1ccc(CCCl)cc1.[F-] → C=Cc1ccc(C)cc1.F.[Cl-] (loss of chloride)

Start (Å)
C -1.47 -1.66 0.52
C -1.21 -2.75 -0.50
Cl 0.38 -3.58 -0.19
C -0.53 -0.50 0.40
C -0.65 0.36 -0.70
C 0.21 1.44 -0.83
C 1.22 1.69 0.11
C 2.12 2.89 -0.03
C 1.34 0.83 1.19
C 0.47 -0.26 1.34
H -1.44 -2.08 1.53
H -2.48 -1.32 0.28
H -1.20 -2.33 -1.50
H -1.96 -3.53 -0.45
H -1.45 0.12 -1.42
H 0.11 2.10 -1.68
H 1.65 3.78 0.39
H 3.06 2.74 0.50
H 2.33 3.10 -1.07
H 2.12 0.99 1.93
H 0.59 -0.93 2.18
F -2.77 -1.00 -2.04

Saddle point (Å), 0.32 eV above the start
C -1.38 -1.70 0.41
C -1.17 -2.75 -0.57
Cl 0.50 -3.74 -0.40
C -0.47 -0.54 0.30
C -0.52 0.31 -0.81
C 0.33 1.41 -0.93
C 1.26 1.71 0.07
C 2.15 2.92 -0.04
C 1.30 0.88 1.19
C 0.46 -0.22 1.30
H -1.42 -2.09 1.42
H -2.66 -1.28 0.01
H -1.08 -2.40 -1.60
H -1.88 -3.57 -0.51
H -1.26 0.12 -1.57
H 0.26 2.04 -1.80
H 1.68 3.80 0.39
H 3.10 2.76 0.47
H 2.37 3.15 -1.09
H 2.02 1.09 1.97
H 0.53 -0.86 2.17
F -3.68 -0.94 -0.40

Product (Å), -0.53 eV from the start
C -0.27 -2.06 -0.01
C -0.82 -2.65 -1.08
Cl -1.16 -6.04 -0.79
C 0.13 -0.65 0.09
C 0.48 0.10 -1.04
C 0.84 1.43 -0.93
C 0.88 2.07 0.31
C 1.28 3.51 0.44
C 0.55 1.32 1.44
C 0.19 -0.02 1.33
H -0.10 -2.68 0.87
H -2.49 -1.70 -0.00
H -1.03 -2.07 -1.98
H -1.05 -3.72 -1.08
H 0.48 -0.38 -2.01
H 1.11 1.99 -1.82
H 0.48 4.10 0.89
H 2.17 3.63 1.07
H 1.50 3.94 -0.54
H 0.58 1.78 2.42
H -0.07 -0.58 2.22
F -3.26 -1.20 0.17

Changing bonds at start, saddle and product (Å; atoms numbered as listed): C1-H12 1.09, 1.40, 2.26; C2-Cl3 1.82, 1.95, 3.42; H12-F22 2.36, 1.15, 0.93


COC(O)NCN → CO.NCNC=O (loss of methanol)

Start (Å)
C 1.54 1.61 1.29
O 1.03 0.87 0.20
C 0.46 -0.36 0.60
O 1.43 -1.22 1.10
N -0.24 -0.93 -0.51
C -1.35 -0.13 -0.98
N -2.02 -0.88 -2.02
H 2.36 1.09 1.78
H 1.89 2.56 0.90
H 0.76 1.80 2.03
H -0.24 -0.19 1.42
H 2.06 -1.40 0.40
H 0.40 -1.10 -1.28
H -1.97 0.10 -0.11
H -1.03 0.83 -1.41
H -2.45 -1.71 -1.62
H -2.75 -0.33 -2.45

Saddle point (Å), 1.51 eV above the start
C 1.62 1.70 1.18
O 1.59 0.80 0.10
C 0.57 -0.77 0.41
O 1.72 -1.39 0.48
N -0.26 -1.03 -0.60
C -1.43 -0.21 -0.83
N -2.36 -0.95 -1.66
H 1.80 1.18 2.13
H 2.41 2.43 1.04
H 0.67 2.23 1.26
H 0.09 -0.38 1.31
H 2.17 -0.34 0.33
H 0.18 -1.42 -1.42
H -1.81 0.07 0.15
H -1.15 0.70 -1.36
H -2.83 -1.67 -1.13
H -3.06 -0.34 -2.05

Product (Å), -0.47 eV from the start
C 2.82 1.62 -0.04
O 2.01 0.50 -0.36
C -0.34 -0.88 1.27
O 0.81 -0.95 1.67
N -0.74 -0.21 0.17
C -2.09 -0.25 -0.33
N -2.16 -1.03 -1.55
H 2.39 2.20 0.78
H 3.83 1.32 0.24
H 2.87 2.25 -0.92
H -1.17 -1.37 1.80
H 1.88 -0.03 0.44
H -0.00 0.21 -0.39
H -2.71 -0.61 0.49
H -2.41 0.76 -0.57
H -2.02 -2.01 -1.35
H -3.04 -0.92 -2.01

Bond lengths, start to saddle to product (Å; atoms in order): O2-C3 1.41, 1.89, 3.17; O4-H12 0.96, 1.16, 1.87; O2-H12 2.50, 1.30, 0.97


CC(Cl)CO.O=[N+]=O → CC(Cl)CO[N+](=O)O (addition)

Start (Å)
C -1.96 -1.36 0.37
C -0.72 -0.57 0.74
Cl -1.14 0.76 1.87
C -0.07 0.07 -0.47
O 1.06 0.87 -0.08
H -2.39 -1.82 1.26
H -2.71 -0.71 -0.08
H -1.70 -2.15 -0.34
H 0.00 -1.18 1.27
H 0.30 -0.70 -1.15
H -0.80 0.70 -1.00
H 0.76 1.36 0.70
O 3.48 1.87 -0.18
N 3.09 1.37 -1.11
O 2.80 0.89 -2.07

Saddle point (Å), 1.08 eV above the start
C -1.80 -1.16 0.35
C -0.39 -0.71 0.58
Cl -0.48 0.95 1.55
C 0.42 -0.40 -0.66
O 1.63 0.21 -0.23
H -2.33 -1.31 1.29
H -2.35 -0.46 -0.28
H -1.75 -2.12 -0.16
H 0.16 -1.31 1.29
H 0.64 -1.35 -1.16
H -0.12 0.24 -1.36
H 0.76 1.33 1.29
O 2.01 2.36 0.04
N 1.83 1.54 -0.82
O 1.78 1.60 -2.00

Product (Å), 0.20 eV from the start
C -1.78 -1.47 0.19
C -0.56 -0.66 0.59
Cl -1.05 0.93 1.26
C 0.31 -0.42 -0.62
O 1.49 0.40 -0.20
H -2.41 -1.63 1.05
H -2.36 -0.95 -0.58
H -1.46 -2.44 -0.20
H 0.00 -1.15 1.37
H 0.78 -1.33 -0.98
H -0.20 0.11 -1.42
H 2.84 1.75 0.72
O 2.35 2.38 0.16
N 1.41 1.69 -0.46
O 0.65 2.21 -1.16

Changing bonds at start, saddle and product (Å; atoms numbered as listed): O5-H12 0.97, 2.08, 2.11; O5-N14 2.33, 1.46, 1.31; H12-O13 2.90, 2.04, 0.98